Calculated reaction energies (electronic energies, gas phase; reactants and products apart)

CC1CC([NH2:1])=C1C=[O:2]>>CC1CC(=[NH:1])/C1=C\[OH:2]
broken N1–H3; formed O2–H3
ΔE 5.4 ± 0.6 kcal/mol

C[CH:1]1C(C=O)=C(N)[CH2:2]1>>C/[CH:1]=C(\C=O)C(N)=[CH2:2]
broken C1–C2
ΔE 3.3 ± 0.6 kcal/mol

CC1CC([NH2:1])=[C:2]1C=O>>C[C@H]1CC(=[NH:1])[C@@H:2]1C=O
broken N1–H3; formed C2–H3
ΔE 5.2 ± 0.6 kcal/mol

C1O[C:2]1([OH:1])[Br:3].S1C([OH:4])=[N:5]1>>C1O[C:2]1=[O:1].S1C(=[O:4])[NH:5]1.[BrH:3]
broken O1–H6, C2–Br3, O4–H7; formed Br3–H7, H6–N5
ΔE -6.1 ± 0.6 kcal/mol

N1=[C:2]([OH:1])[S:3]1.OC1(Br)CO1>>N(=[C:2]=[O:1])[SH:3].OC1(Br)CO1
broken O1–H4, C2–S3; formed S3–H4
ΔE -32.2 ± 0.6 kcal/mol

OC1(Br)CO1.S1C([OH:1])=[N:2]1>>OC1(Br)CO1.S1C(=[O:1])[NH:2]1
broken O1–H3; formed N2–H3
ΔE -12.7 ± 0.6 kcal/mol

CC/C(=C1\[CH2:2][N:3]1[SiH3])[NH2:1]>>CCC(C(=[CH2:2])[NH:3][SiH3])=[NH:1]
broken N1–H4, C2–N3; formed N3–H4
ΔE -35.4 ± 0.6 kcal/mol

CC/C(=C1\C[N:2]1[SiH3])[NH2:1]>>CCC([C-]1C[NH+:2]1[SiH3])=[NH:1]
broken N1–H3; formed N2–H3
ΔE 25.7 ± 0.6 kcal/mol

CC/C(=C1\C[N:2]1[SiH3:3])[NH2:1]>>CCC(C1=[N:2]C1)=[NH:1].[SiH4:3]
broken N1–H4, N2–Si3; formed Si3–H4
ΔE 34.6 ± 0.6 kcal/mol

CO[C:1]1=[C:2]([Cl:3])NCC1>>CO[C:1]1([Cl:3])CCN[C:2]1
broken C2–Cl3; formed C1–Cl3
ΔE 18.1 ± 0.6 kcal/mol

Cl[C:2]1=C(O[CH3:1])CCN1>>Cl[CH:2]1NCC[C-]1[O+]=[CH2:1]
broken C1–H3; formed C2–H3
ΔE 38.7 ± 0.6 kcal/mol

CO[C:1]1=C(Cl)N[CH2:2]C1>>CO[CH:1]1C[CH-:2][NH+]=C1Cl
broken C2–H3; formed C1–H3
ΔE 28.6 ± 0.6 kcal/mol

CO[C:1]1=C(Cl)[NH:2][CH2:3]C1>>CO[C:1]1(C(Cl)=[NH:2])C[CH2:3]1
broken N2–C3; formed C1–C3
ΔE 6.0 ± 0.6 kcal/mol

COC1=C(Cl)N[CH2:1][CH2:2]1>>COC([C-](Cl)[NH+]=[CH2:1])=[CH2:2]
broken C1–C2
ΔE 29.8 ± 0.6 kcal/mol

COC1=[C:1]([Cl:2])[NH:3]CC1>>COC1=[C:1]=[N:3]CC1.[ClH:2]
broken C1–Cl2, N3–H4; formed Cl2–H4
ΔE 66.7 ± 2.1 kcal/mol